Calculated start, saddle point and product (gas phase, electronic energies; from a machine-learned potential, ±0.03 eV)

O=C1N=CCCC1(O)Cl → O=C1CCC=NC1(O)Cl

15
reactant, positions in Å
O -1.21 1.01 -2.02
C -0.96 0.69 -0.89
N -0.95 1.61 0.18
C 0.07 1.51 0.95
C 1.12 0.46 0.77
C 0.39 -0.88 0.59
C -0.59 -0.77 -0.57
O -0.05 -1.34 -1.69
Cl -2.17 -1.56 -0.13
H 0.13 2.21 1.78
H 1.79 0.43 1.63
H 1.73 0.68 -0.11
H -0.15 -1.11 1.51
H 1.08 -1.69 0.38
H -0.48 -0.91 -2.45

15
transition state, 1.21 eV above the reactant
O -1.20 0.72 -2.11
C -0.91 0.55 -0.90
N -0.95 1.56 0.02
C -0.01 1.46 0.90
C 1.07 0.42 0.92
C 0.59 -0.97 0.49
C -0.37 -0.83 -0.67
O -0.22 -1.40 -1.79
Cl -2.27 -1.22 0.18
H -0.00 2.23 1.67
H 1.52 0.39 1.91
H 1.86 0.77 0.24
H 0.10 -1.47 1.32
H 1.43 -1.58 0.16
H -0.87 -0.29 -2.43

15
product, 0.12 eV relative to the reactant
O -1.57 0.62 -1.95
C -1.20 0.21 -0.71
N -0.97 1.38 0.10
C 0.08 1.42 0.82
C 1.16 0.38 0.96
C 0.70 -1.00 0.48
C -0.06 -0.81 -0.80
O 0.20 -1.33 -1.86
Cl -2.54 -0.72 0.12
H 0.22 2.33 1.39
H 1.48 0.34 2.00
H 2.02 0.72 0.39
H 0.01 -1.43 1.21
H 1.53 -1.68 0.32
H -1.28 -0.08 -2.56

Changing bonds at start, saddle and product (Å; atoms numbered as listed): C7–Cl9 1.82, 2.12, 2.65; O8–H15 0.97, 1.44, 2.06; O1–H15 2.10, 1.11, 0.97; C2–Cl9 2.67, 2.48, 1.83